Calculated start, saddle point and product (gas phase, no zero-point energy; ±0.6 kcal/mol)

O=C=C(F)P1C=NC1 → C=N/C=P/C(F)=C=O (ring opening)

11
reactant, positions in Å
O 1.753 -1.868 -0.936
C 0.954 -1.717 -0.109
C 0.037 -1.427 0.805
F -0.398 -2.413 1.634
P -0.627 0.223 0.965
C 0.662 1.345 0.327
N 0.068 1.776 -0.733
C -1.089 0.856 -0.751
H 1.600 1.736 0.704
H -2.043 1.370 -0.859
H -0.979 0.105 -1.531

11
transition state, 16.3 kcal/mol above the reactant
O 1.951 -2.013 -0.685
C 1.169 -1.804 0.144
C 0.248 -1.495 1.057
F -0.009 -2.390 2.047
P -0.665 0.020 0.890
C 0.499 1.121 0.176
N -0.186 1.912 -0.627
C -1.279 1.237 -1.058
H 1.535 1.301 0.434
H -2.189 1.786 -1.266
H -1.131 0.310 -1.597

11
product, 1.9 kcal/mol relative to the reactant
O 2.277 -2.173 -0.427
C 1.496 -1.914 0.393
C 0.566 -1.570 1.274
F 0.549 -2.199 2.480
P -0.738 -0.410 0.868
C 0.163 0.788 0.076
N -0.459 1.855 -0.541
C -1.439 1.650 -1.330
H 1.246 0.817 0.077
H -1.990 2.499 -1.715
H -1.730 0.643 -1.638

Bond lengths, start to saddle to product (Å; atoms in order): P5–C8 1.89, 2.38, 3.09